Computed reactions and barriers (gas phase, electronic energies; closed-shell steps only)

reactant: O=NC1=[C:1](O)C[CH2:2][O:3]1
product: O=NC([C:1]1(O)C[CH2:2]1)=[O:3]
bonds: broken C2–O3; formed C1–C2
barrier: 57.8 ± 2.1 kcal/mol
reaction energy: +13.1 ± 2.1 kcal/mol

reactant: OC1=C(N=[O:1])OC[CH2:2]1
product: OC1=[CH:2]CO/C1=N\[OH:1]
bonds: broken C2–H3; formed O1–H3
barrier: 73.6 ± 0.6 kcal/mol
reaction energy: -21.1 ± 0.6 kcal/mol

reactant: O=N[C:1]1=C(O)[CH2:2]C[O:3]1
product: [O-][N+]#[C:1]/C(O)=[CH:2]\C[OH:3]
bonds: broken C1–O3, C2–H4; formed O3–H4
barrier: 79.2 ± 0.6 kcal/mol
reaction energy: +9.4 ± 0.6 kcal/mol

reactant: O=NC1=[C:1]([OH:2])[CH2:3]CO1
product: O=NC(OC[CH3:3])=[C:1]=[O:2]
bonds: broken C1–C3, O2–H4; formed C3–H4
barrier: 92.8 ± 0.6 kcal/mol
reaction energy: +17.6 ± 0.6 kcal/mol